Isomers by computed energy, kcal/mol (electronic energies, gas phase; best shapes found; ±0.5 kcal/mol)

NC(S)C(=O)O  0.0
NC(S)=C(O)O  19.9
[NH3+]C([S-])C(=O)O  20.0
NC1SC1(O)O  22.4

CC1=C(C)C(S)=NCC1  0.0
C=C1CCNC(S)=C1C  4.6
C=C1CC[NH2+]C([S-])=C1C  19.5

CCC(O)(O)C1CC1  0.0
CC(O)(CO)C1CC1  8.3
CC[C@@H]1O[C@@]1(C)CO  10.5

COCCC1=NC[OH+]C1  0.0
COCCC#[N+]COC  0.8
COCC=C=[NH+]COC  14.1
COCC=C=NC[OH+]C  23.3